Calculated reaction energies (gas phase, no zero-point energy; reactants and products apart; machine-learned potential)

C/C=N/[NH:1][CH2:2][OH:3]>>C/C=N/[NH2:1].[CH2:2]=[O:3]
broken N1–C2, O3–H4; formed N1–H4
ΔE = 86 ± 2 kJ/mol

C/C=N/[NH:1][CH2:2][OH:3]>>C/C=N/[N:1]=[CH2:2].[OH2:3]
broken N1–H4, C2–O3; formed O3–H4
ΔE = 43 ± 2 kJ/mol

CC(C#[C:2]Cl)=[S:1].COCC1O[PH:3]1>>COCC1O[P:3]1[S:1]C(C)=C=[CH:2]Cl
broken P3–H4; formed S1–P3, C2–H4
ΔE = -190 ± 4 kJ/mol

CC(=[CH2:1])[CH:2](C)[N:3]1C(C)=[CH:4]1>>CC1=[N:3][CH:4]1[CH2:1]/C(C)=[CH:2]\C
broken C2–N3; formed C1–C4
ΔE = -157 ± 3 kJ/mol

CC1=[CH:4][N:3]1C(C)[C:2](C)=[CH2:1]>>CC1=[N:3][C@@H](C)[C@@:2]2(C)[CH2:1][C@@H:4]12
broken N3–C4; formed C1–C4, C2–C4
ΔE = -294 ± 3 kJ/mol

C=C(C)[CH:1]([CH3:2])[N:3]1C(C)=[CH:4]1>>C=C(C)[CH:1]=[CH2:2].CC1=[N:3][CH2:4]1
broken C1–N3, C2–H5; formed C4–H5
ΔE = -60 ± 3 kJ/mol